Isomers, calculated energies in kcal/mol (gas phase, no zero-point energy; best shapes found)

isomer,energy
C=CN[Si](C)(C)C,0
C[Si](C)(C)CC=N,11 ± 1
C[Si](C)(C)/C=C\N,13 ± 1

---

isomer,energy
C=C(C=O)NB(O)O,0
N/C(C=O)=C\B(O)O,12 ± 1
N=C(C=O)CB(O)O,19 ± 1
N=C1CB(O)OC1O,20 ± 1
OB(O)/C=C1/NC1O,51 ± 1

---

isomer,energy
C/C=N/B(O)O,0
CC(=N)B(O)O,9 ± 1
C=C(N)B(O)O,12 ± 1

---

isomer,energy
CC(C)(C)C(=N)CCF,0
CC(C)(C)/C(N)=C\CF,8 ± 1
CC(C)(C)[C@]1(N)C[C@@H]1F,17 ± 1

---

isomer,energy
O=C=C(F)[C@@H]1C2=C[C@@H]21,0
FC#COC=C1C=C1,29 ± 1
FC#CO[C@H]1C2=C[C@H]21,49 ± 1

---

isomer,energy
CC#C/C(=N/CC)[SiH](C)F,0
CC=C=C(/N=C/C)[SiH2]CF,57 ± 1
CC#C/C(=N/CC)[SiH2]CF,63 ± 1

---

isomer,energy
O=C(S)OC(=S)S/C=N\O,0
O=NC(OC=S)SC(=O)S,21 ± 1
O=NC(OC=S)SC(O)=S,27 ± 1
O=N[C@H]1O[C@H](S)OC(=S)S1,27 ± 1
S=C1OC(S)O/C=N\OS1,29 ± 1
O=NC(O)SC(=S)OC=S,31 ± 1

---

isomer,energy
N[C@H]1CN=C[C@@H]1Cl,0
[C-]#[N+]CC(N)CCl,14 ± 1
C=N/C=C\C(N)Cl,15 ± 1
Cl[C@H]1[C@H]2NC[C@@H]1N2,24 ± 1

---

isomer,energy
CC1(C)NSC1(O)C=O,0
CC1(C)N(S)C1(O)C=O,12 ± 2
CC(C)(N[S-])C(=[OH+])C=O,19 ± 2
CC(C)(N=S)/C(O)=C\O,24 ± 2
CC1(C)C2(O)C(O)[N+]12[S-],38 ± 2

---

isomer,energy
C=C1C=C(F)[C@H]2C[C@@]12Cl,0
FC1=CCC2(Cl)CC2=C1,21 ± 1
FC1=CC2=CC2(Cl)CC1,24 ± 1
FC1=C[C@]23C[C@@]2(Cl)[C@@H]3C1,26 ± 1
FC1=CC2=C(C2)CC1Cl,35 ± 1